Isomers by computed energy, kcal/mol (electronic energies, gas phase; best shapes found; ±0.6 kcal/mol)

C=CC(=O)OC(=O)Cl < C=C(C=O)OC(=O)Cl < O=C(Cl)O[C@]12C[C@H]1O2
0.0, 11.7, 72.2

CC1=NC=CCCC1C < CC1=CCCCN=C1C < CC1=N[C@H]2CC[C@H]2[C@@H]1C < CC1=C(C)N=CCCC1 < CC1=N[C@H]2C[C@H]2C[C@H]1C < C[C@H]1N2C=CCC[C@]12C
0.0, 0.1, 0.8, 1.0, 7.5, 13.2

NCC(=O)CSBr < NCC(=O)C(S)Br < NC/C(O)=C/SBr < N/C=C(/O)CSBr
0.0, 1.7, 3.4, 8.3

CN/C=C1/OCCS1 < CNC#CSCCO < CNC1[C]SCCO1 < C/N=C\[C]SCCO
0.0, 24.8, 42.2, 49.4